Isomers by computed energy, kcal/mol (electronic energies, gas phase; best shapes found; from a machine-learned potential)

| isomer | energy |
|---|---|
| C=C=C(C)[Si](C)(O)CCC | 0.0 |
| C=C=C(C)[Si](O)(CC)CC | 2.9 ± 0.7 |
| CC[Si]1(C)COC(C)=C1C | 14.0 ± 0.7 |
| C=C1OC[Si@](C)(CC)[C@H]1C | 23.1 ± 0.7 |
| C=C1OC[Si@](C)(CC)[C@@H]1C | 23.2 ± 0.7 |
| C=C=C(C)[Si](C)(CC)CO | 41.7 ± 0.7 |

| isomer | energy |
|---|---|
| C/N=[NH+]\C=C(/[O-])Cl | 0.0 |
| C/N=[NH+]/C=C(\[O-])Cl | 3.4 ± 0.5 |
| CN1NC1C(=O)Cl | 7.9 ± 0.5 |
| CN1N/C1=C(\O)Cl | 38.6 ± 0.5 |

| isomer | energy |
|---|---|
| C=C=C1CC1N=C=O | 0.0 |
| C=C1OC(=N)C12C=C2 | 20.8 ± 0.6 |
| C=C(OC#N)C1=CC1 | 24.3 ± 0.6 |
| CC(OC#N)=C1C=C1 | 29.6 ± 0.6 |
| N#COC1=C2CC2C1 | 50.6 ± 0.6 |

| isomer | energy |
|---|---|
| C=C=NSS/C(Cl)=C\C | 0.0 |
| C=C=NSCCC(=S)Cl | 1.3 ± 0.6 |
| C=C=NSSC(Cl)C=C | 2.9 ± 0.6 |
| C=C=NSSC1(Cl)CC1 | 7.8 ± 0.6 |
| C=C(CCC(=S)Cl)N=S | 7.9 ± 2.1 |